Isomers by computed energy, kcal/mol (gas phase, electronic energies; best shapes found; from a machine-learned potential, ±0.6 kcal/mol)

isomer,energy
C/C=C/CCC(O)=S,0.0
C[C@@H]1C=CC[C@]1(O)S,0.3
C/C=C\C(C)C(O)=S,0.5
CC/C=C\CC(O)=S,2.0
C[C@@H]1[C@H]2CC[C@]1(O)S2,3.1

---

isomer,energy
C[C@@H]1C[C@H](F)S[C@H]1C,0.0
CC[C@@]1(C)C[C@@H](F)S1,13.9
CC[C@@]1(C)C[C@H](F)S1,13.9
C/C=C(\C)CC(F)S,19.2

---

isomer,energy
C[C@@H]1ON=C[C@](O)(CCl)O1,0.0
CC(O)O/N=C\C(=O)CCl,6.5
C[C@@H]1ON[C][C@](O)(CCl)O1,34.5

---

isomer,energy
C=C1C=CC(=C)C(=C)C1,0.0
C=C1C=C=C(C)C(=C)C1,45.1
C=C1CC2(C)C=C2C1=C,58.1

---

isomer,energy
O=C1CC2NN1[SiH2]O2,0.0
O=C1CC(=O)N([SiH3])N1,5.6
O=C1C(O)C=NN1[SiH3],21.5
[O-]C1=N[NH+]=CC1O[SiH3],35.0
O=C1[C@@H]2O[C@@H]2NN1[SiH3],44.0
O=C[C@@H]1O[C@@H]1NN=[SiH2],95.1
OC1=C2OC2NN1[SiH3],105.0

---

isomer,energy
C=CCC(C=C)O[SiH2]C,0.0
[SiH3]COC1=CCCCC1,19.4
C=CCC(C=C)OC[SiH3],46.3